Computed reactant, transition state and product (electronic energies, gas phase; ±3 kJ/mol)

CC#C[C@@H]1O[C@H]1C#CC → CC#CCC(=O)C#CC

Start (Å)
C 0.8 -0.3 -0.4
O 0.4 -1.6 -0.6
C -0.6 -0.7 -0.0
C 1.0 0.6 -1.5
C 1.2 1.2 -2.5
C 1.5 2.1 -3.7
C -1.0 -0.9 1.4
C -1.3 -1.1 2.5
C -1.7 -1.4 3.9
H 1.5 -0.2 0.5
H -1.4 -0.4 -0.7
H 0.7 2.0 -4.4
H 2.4 1.8 -4.1
H 1.6 3.1 -3.4
H -2.5 -2.1 3.9
H -2.0 -0.5 4.4
H -0.8 -1.7 4.5

Saddle point (Å), 232 kJ/mol above the start
C 1.3 -0.9 -0.7
O 0.4 -3.1 -0.1
C 0.2 -1.7 -0.1
C 1.1 0.3 -1.3
C 1.0 1.4 -1.9
C 0.9 2.6 -2.7
C -0.5 -1.2 1.0
C -1.1 -0.9 2.1
C -1.8 -0.6 3.3
H 2.2 -1.4 -0.9
H -0.5 -1.7 -1.0
H 0.0 2.6 -3.3
H 1.8 2.7 -3.4
H 0.9 3.5 -2.0
H -2.7 -1.3 3.4
H -2.1 0.4 3.4
H -1.2 -0.9 4.2

Product (Å), -106 kJ/mol from the start
C 0.8 -1.5 -1.3
O 1.4 -2.9 0.5
C 0.7 -2.0 0.1
C 1.0 -0.0 -1.4
C 1.1 1.2 -1.4
C 1.2 2.6 -1.4
C -0.4 -1.4 0.9
C -1.2 -0.9 1.5
C -2.3 -0.3 2.3
H 1.7 -2.0 -1.8
H -0.1 -1.8 -1.9
H 0.4 3.1 -1.9
H 2.2 2.9 -1.9
H 1.3 3.0 -0.4
H -3.2 -0.9 2.3
H -2.5 0.7 2.0
H -2.0 -0.2 3.4

Bond lengths, start to saddle to product (Å; atoms in order): C1–O2 1.43, 2.40, 2.39; C3–H11 1.08, 1.13, 2.12; C1–H11 2.19, 1.96, 1.09


NOC(COCO)C(=O)Br → Br.O=C1NOC1COCO (loss of hydrogen bromide)

Start (Å)
N -1.7 -2.5 1.1
O -0.6 -2.0 0.4
C -0.5 -0.6 0.6
C 0.6 -0.2 -0.2
O 0.7 1.2 -0.0
C 1.8 1.8 -0.8
O 1.9 3.1 -0.5
C -1.8 0.1 0.2
O -2.4 1.0 0.7
Br -2.5 -0.5 -1.6
H -1.3 -3.3 1.6
H -2.4 -2.9 0.4
H -0.4 -0.4 1.7
H 1.5 -0.7 0.1
H 0.5 -0.4 -1.3
H 2.7 1.3 -0.6
H 1.6 1.7 -1.9
H 2.1 3.3 0.4

Saddle point (Å), 120 kJ/mol above the start
N -1.8 -2.0 0.9
O -0.4 -2.1 1.0
C -0.3 -0.6 0.9
C 0.7 -0.2 -0.2
O 0.9 1.2 0.1
C 1.6 1.8 -1.0
O 1.8 3.1 -0.7
C -1.8 -0.4 0.8
O -2.6 0.3 1.1
Br -2.1 -1.1 -1.8
H -2.3 -2.5 1.7
H -2.1 -2.4 -0.1
H 0.1 -0.2 1.9
H 1.6 -0.8 -0.1
H 0.2 -0.3 -1.1
H 2.6 1.3 -1.1
H 1.1 1.7 -1.9
H 2.4 3.2 0.1

Product (Å), 61 kJ/mol from the start
N -1.8 -1.8 0.9
O -0.4 -2.1 1.0
C -0.1 -0.7 1.2
C 0.6 -0.1 -0.0
O 0.9 1.2 0.2
C 1.5 1.9 -0.9
O 1.8 3.2 -0.6
C -1.6 -0.4 1.2
O -2.4 0.4 1.3
Br -1.9 -2.1 -2.5
H -2.3 -2.4 1.6
H -2.1 -2.1 -1.1
H 0.4 -0.4 2.1
H 1.6 -0.7 -0.1
H 0.0 -0.3 -1.0
H 2.4 1.3 -1.1
H 0.9 1.8 -1.8
H 2.4 3.2 0.2

Bond lengths, start to saddle to product (Å; atoms in order): N1–H12 1.02, 1.05, 2.02; C8–Br10 1.98, 2.77, 4.08; N1–C8 2.79, 1.62, 1.43; Br10–H12 3.09, 2.14, 1.43